Easiest reactions found, calculated (gas phase, no zero-point energy; reactants and products apart; closed-shell steps only; from a machine-learned potential)

From CCC1=CC(C)N1
- C/C=C/C(=N)CC: Ea = 28.6 ± 0.5 kcal/mol, energy change -19.4 ± 0.5 kcal/mol  (ring opening)
- C/C=C1/[CH-]C(C)[NH2+]1: Ea = 80.2 ± 0.5 kcal/mol, energy change 49.5 ± 0.5 kcal/mol  ([1,3] hydrogen shift)
From C=C1SNC1(C)O
- C=C(SN)C(C)=O: Ea = 39.9 ± 0.5 kcal/mol, energy change -14.2 ± 0.5 kcal/mol
- C=CSNC(C)=O: Ea = 53.3 ± 0.5 kcal/mol, energy change -22.5 ± 0.5 kcal/mol
- C=C=S.CC(=N)O: Ea = 53.4 ± 0.5 kcal/mol, energy change 0.3 ± 0.5 kcal/mol  (retro-[2+2] cycloaddition)
- C/C([O-])=C(/C)[S+]=N: Ea = 56.3 ± 0.5 kcal/mol, energy change -2.0 ± 0.5 kcal/mol
- C=C(O)C(=C)SN: Ea = 57.7 ± 0.5 kcal/mol, energy change -1.8 ± 0.5 kcal/mol
From C=C1C(=O)CCC1C
- CC1CCC2=C1CO2: Ea = 70.6 ± 0.3 kcal/mol, energy change 47.8 ± 0.3 kcal/mol  (ring closure (ring of 4))
- C=C1C(O)=CCC1C: Ea = 75.0 ± 0.4 kcal/mol, energy change 9.1 ± 0.3 kcal/mol  ([1,3] hydrogen shift)
- C[C@]12C[C@H]1CCC2=O: Ea = 79.3 ± 2.0 kcal/mol, energy change 3.9 ± 0.3 kcal/mol
- C=CC(C)C(=C)C=O: Ea = 91.2 ± 0.4 kcal/mol, energy change 23.0 ± 0.3 kcal/mol
- C[C@H]1[C@H]2CC(=O)[C@@]12C: Ea = 91.7 ± 2.0 kcal/mol, energy change 25.6 ± 0.3 kcal/mol
From CCO/C(C)=C(/C)CC
- C=C.CCC(C)C(C)=O: Ea = 44.4 ± 0.4 kcal/mol, energy change 4.3 ± 0.4 kcal/mol  (loss of ethylene)
- C=C.CC/C(C)=C(/C)O: Ea = 67.2 ± 0.4 kcal/mol, energy change 15.5 ± 0.4 kcal/mol  (loss of ethylene)
- CCC(C)(CC)C(C)=O: Ea = 75.1 ± 2.0 kcal/mol, energy change -21.5 ± 0.4 kcal/mol  ([1,3] shift of a group)
- C/C=C(\C)CC.CC=O: Ea = 97.4 ± 0.4 kcal/mol, energy change 6.1 ± 0.4 kcal/mol  (loss of acetaldehyde)
From NC1CCC=CC1=C=O
- N=CCC/C=C\C=C=O: Ea = 60.1 ± 0.7 kcal/mol, energy change 17.4 ± 0.6 kcal/mol
- O=C[C@]12C=CCC[C@H]1N2: Ea = 64.4 ± 2.1 kcal/mol, energy change 14.2 ± 0.6 kcal/mol
- O=C1N[C@H]2CCC=C[C@H]12: Ea = 70.2 ± 0.7 kcal/mol, energy change 6.0 ± 0.6 kcal/mol
- NC1C=CC=CC1.[C-]#[O+]: Ea = 72.2 ± 0.8 kcal/mol, energy change 3.3 ± 0.6 kcal/mol  (loss of carbon monoxide)
- OC1=C2C=CCCC2N1: Ea = 72.2 ± 0.7 kcal/mol, energy change 18.1 ± 0.6 kcal/mol
- N.O=C=C1C=CCC=C1: Ea = 75.9 ± 0.6 kcal/mol, energy change 12.0 ± 0.6 kcal/mol  (loss of ammonia)
- N/C=C/CCC=C=C=O: Ea = 86.3 ± 0.7 kcal/mol, energy change 35.8 ± 0.6 kcal/mol
- CC/C=C\C(=C=O)C=N: Ea = 103.2 ± 0.6 kcal/mol, energy change 14.6 ± 0.6 kcal/mol
From BC1CC1.N=C1CCC1F
- FC1C=[NH+][BH-](C2CC2)CC1: Ea = 34.6 ± 0.7 kcal/mol, energy change -54.1 ± 0.7 kcal/mol